Isomers, calculated energies in kcal/mol (gas phase, electronic energies; best shapes found; machine-learned potential, ±0.6 kcal/mol)

isomer,energy
CC1=PCC(=O)C1(C)Br,0.0
C[C@]1(Br)C(=O)CP2C[C@H]21,2.8
C=C1PCC(=O)C1(C)Br,6.9
C=C1PC=C(O)C1(C)Br,15.2
C/C(Br)=C(\C)PC=C=O,25.5
C=C1P2C[C@]2(O)[C@@]1(C)Br,28.7
C=C1OCC(=P)C1(C)Br,29.7

isomer,energy
C#CC1=C[SiH2]CCS1,0.0
C1#CSCC[SiH2]/C=C\1,5.8
S=C1CC[SiH2]C2C=C12,20.7
C1#CSCC/[SiH]=C\C1,27.9
[C]1SCC[SiH2]C2C=C12,58.6